Computed activation energies (electronic energies, gas phase; relative to separate molecules; closed-shell steps only; machine-learned potential)

Start: ClC12[CH-][S+]1O2.O=NCCCO
→ O=NCCCOC1(Cl)CSO1: barrier 207 ± 3 kJ/mol

* * *

Start: C=C(C)/C=C\Cl.O/C=N/[SiH3]
→ CC(C)(/C=C\Cl)N([SiH3])C=O: barrier 133 ± 3 kJ/mol  (addition)
→ CC1=C[C@H](Cl)N([SiH3])[C@@H](O)C1: barrier 152 ± 3 kJ/mol  ([4+2] cycloaddition)

* * *

Start: C#CC/C=C/C(O)c1ccco1
→ OC(c1ccco1)C1C=CC=C1: barrier 290 ± 2 kJ/mol

* * *

Start: COC(=O)C(O)/C=C\F
→ CO.O=C/C=C\F.[C-]#[O+]: barrier 250 ± 3 kJ/mol
→ COC(=O)C=C=CF.O: barrier 305 ± 3 kJ/mol  (loss of water)
→ CO/C(O)=C(O)/C=C\F: barrier 324 ± 3 kJ/mol  ([1,3] hydrogen shift)
→ COC(=O)/C=C\C(O)F: barrier 325 ± 3 kJ/mol  ([1,3] shift of a group)
→ C=CF.COC(=O)C=O: barrier 391 ± 3 kJ/mol

* * *

Start: OC(/C=C/CCl)Cc1ccccc1
→ O[C@H]1CC2=C[C@H]3C=C[C@@H]2[C@@H]1[C@@H]3CCl: barrier 223 ± 4 kJ/mol

* * *

Start: C1=C2CCOC12.NC1NSC1=S
→ NC1N[S+]2[C-]1SC2C1=COCC1: barrier 48 ± 4 kJ/mol

* * *

Start: C/N=C/N1C(=S)P1O
→ C/N=C/N=C1\SP1O: barrier 113 ± 2 kJ/mol  ([1,3] shift of a group)
→ C/N=C/N(C#[S+])[P-]O: barrier 139 ± 9 kJ/mol  (ring opening)

* * *

Start: CCC(=C=S)C(C#N)=C(C)C
→ C=C(C)/C(C#N)=C(\C=S)CC: barrier 128 ± 3 kJ/mol  ([1,5] hydrogen shift)
→ C/C=C1/C(=S)C1(C#N)C(C)C: barrier 334 ± 9 kJ/mol